Easiest reactions found, calculated (gas phase, electronic energies; reactants and products apart; closed-shell steps only; machine-learned potential)

{"reactant": "C=NC(F)CC.C[C@@H]1CS[C@H]1C", "reactions_kj_mol": [{"product": "CC[C@H](F)N1CC[C@@H](C)[C@H](C)S1", "barrier": 265, "reaction_energy": -126, "error": 9}]}

{"reactant": "C=C=C(ONCC)C(C)C", "reactions_kj_mol": [{"product": "C=CC(=O)C(C)C.CC=N", "barrier": 103, "reaction_energy": -208, "error": 3}, {"product": "CCN1OC(C(C)C)=C1C", "barrier": 309, "reaction_energy": -68, "error": 3}]}